Computed barriers and reaction energies (electronic energies, gas phase; products apart; closed-shell steps only)

SO[C:2]1([CH2:3][CH3:4])[SiH2]PCCC1=[CH2:1] → SO[C:2]1=C([CH3:1])CCP[SiH2]1.[CH2:3]=[CH2:4] (loss of ethylene): broken C2–C3, C4–H5; formed C1–H5; barrier 62.1 ± 0.8 kcal/mol, ΔE 25.1 ± 0.8 kcal/mol

CCC1(O[SH:3])[SiH2]PCC[C:2]1=[CH2:1] → CC[C@@]12O[S:3][CH2:1][C@H:2]1CCP[SiH2]2 (rearrangement): broken S3–H4; formed C1–S3, C2–H4; barrier 64.0 ± 2.1 kcal/mol, ΔE -17.9 ± 0.8 kcal/mol